Calculated barriers for different R in [R]C(=C)C with 2-methoxybutadiene ([4+2] cycloaddition) (electronic energies, gas phase; relative to separate molecules; lowest routes found; ±0.7 kcal/mol)

R = propargyl: C#CCC(=C)C.C=CC(=C)OC → C#CCC1(C)CCC=C(OC)C1

| R | barrier (kcal/mol) | reaction energy (kcal/mol) |
|---|---|---|
| amino | 26 | -40 |
| H | 26 | -44 |
| fluoromethyl | 26 | -44 |
| propargyl | 27 | -44 |
| methylthio | 29 | -41 |